Lowest calculated barriers found (gas phase, electronic energies; products apart; closed-shell steps only)

Reactions of C=C(Br)C(=S)OC#CC
→ CC(=C=O)CC(Br)=C=S: Ea = 132 ± 3 kJ/mol   reaction energy -112 ± 3 kJ/mol
→ CC#COC1=C(Br)CS1: Ea = 146 ± 3 kJ/mol   reaction energy 39 ± 3 kJ/mol

---

Reactions of C[C@@H](N)[C@]1(C)C[C@@H]1Cl
→ C=C(CCCl)C(C)N: Ea = 293 ± 2 kJ/mol   reaction energy -24 ± 2 kJ/mol

---

Reactions of BrC(Br)C1CCCO1
→ Br.Br/C=C1/CCCO1: Ea = 250 ± 2 kJ/mol   reaction energy 64 ± 2 kJ/mol
→ OCCCC=C(Br)Br: Ea = 289 ± 2 kJ/mol   reaction energy 58 ± 2 kJ/mol
→ C=CCC(O)C(Br)Br: Ea = 354 ± 2 kJ/mol   reaction energy 41 ± 2 kJ/mol
→ OCC/C=C/C(Br)Br: Ea = 370 ± 2 kJ/mol   reaction energy 50 ± 2 kJ/mol
→ OCC/C=C\C(Br)Br: Ea = 373 ± 2 kJ/mol   reaction energy 51 ± 2 kJ/mol
→ CCCC(=O)C(Br)Br: Ea = 377 ± 9 kJ/mol   reaction energy -13 ± 2 kJ/mol

---

Reactions of COC(N)C(N)N
→ COC(N)C=N.N: Ea = 233 ± 2 kJ/mol   reaction energy 68 ± 2 kJ/mol
→ CO.N=CC(N)N: Ea = 239 ± 2 kJ/mol   reaction energy 80 ± 2 kJ/mol
→ CO/C(N)=C/N.N: Ea = 328 ± 2 kJ/mol   reaction energy 62 ± 2 kJ/mol
→ COC(N)(N)CN: Ea = 367 ± 2 kJ/mol   reaction energy -10 ± 2 kJ/mol

---

Reactions of O=C1C[SiH2]OC(F)C1
→ C=C1CC(F)O[SiH2]O1: Ea = 164 ± 2 kJ/mol   reaction energy -47 ± 2 kJ/mol
→ O=C(F)CC(=O)C[SiH3]: Ea = 307 ± 2 kJ/mol   reaction energy 122 ± 2 kJ/mol
→ O=C(/C=C/F)C[SiH2]O: Ea = 310 ± 2 kJ/mol   reaction energy 54 ± 2 kJ/mol
→ C=[SiH]OC(F)CC=O: Ea = 317 ± 2 kJ/mol   reaction energy 195 ± 2 kJ/mol

---

Reactions of CCS[C@]1(C)[C@H](C)CP[C@@H]1C
→ CCS[C@]1(C)CP[C@H](C)[C@@H]1C: Ea = 347 ± 3 kJ/mol   reaction energy 6 ± 3 kJ/mol
→ C/C=P/C[C@@H](C)[C@@H](C)SCC: Ea = 393 ± 3 kJ/mol   reaction energy 75 ± 3 kJ/mol
→ C=CPC[C@@H](C)[C@@H](C)SCC: Ea = 443 ± 3 kJ/mol   reaction energy 88 ± 3 kJ/mol

---

Reactions of C/N=C(\C=O)C(C)C
→ C=N/C(=C\O)C(C)C: Ea = 146 ± 2 kJ/mol   reaction energy 3 ± 2 kJ/mol
→ C=NC1(C(C)C)CO1: Ea = 251 ± 2 kJ/mol   reaction energy 61 ± 2 kJ/mol
→ CNC(C=O)=C(C)C: Ea = 288 ± 2 kJ/mol   reaction energy -16 ± 2 kJ/mol

---

Reactions of CC1(C2=CS2)CCC1
→ CC1(C=C=S)CCC1: Ea = 137 ± 9 kJ/mol   reaction energy -107 ± 2 kJ/mol
→ C[C@@]12CC[C@@H]1CC2=S: Ea = 166 ± 2 kJ/mol   reaction energy -115 ± 2 kJ/mol